[1,5] hydrogen shift: 6 computed examples (electronic energies, gas phase; closed-shell steps only; ±3 kJ/mol)

barrier, reaction energy in kJ/mol
C/C(S)=C1/C(=O)C1(C)C → CC(=S)C1=C(O)C1(C)C: 76, 30
C[BH2-]OC(/C=C\Cl)=[O+]\C → CBO/C(=C\CCl)OC: 88, -130
ClC1=CCC(Br)=N1 → ClC1=NC(Br)C=C1: 131, -6
C=C(C)N(C)CC=C=O → CC(C)=[N+](C)CC#C[O-]: 171, 144
CCC([SiH3])=C=CN → CCC(=[SiH2])/[C-]=C\[NH3+]: 258, 254
C=C1N=C(SNC)C1C → CNSC1=C(C)C(C)=N1: 349, 115